Calculated reactions, lowest barriers found (gas phase, electronic energies; reactants and products apart; closed-shell steps only; machine-learned potential)

reaction, barrier, reaction energy (kcal/mol)
C[C@H](N)C(C)(C)[C@@H](C)S>>C=CC(C)(C)C(C)N.S  68.0 ± 0.6  19.6 ± 0.6
C[C@H](N)C(C)(C)[C@@H](C)S>>C=CC(C)(C)C(C)S.N  72.1 ± 0.6  14.0 ± 0.6
C[C@H](N)C(C)(C)[C@@H](C)S>>CC(C)[C@](C)(S)[C@H](C)N  78.2 ± 0.6  -1.6 ± 0.6
C[C@H](N)C(C)(C)[C@@H](C)S>>CC(N)C(C)(C)CCS  85.9 ± 0.6  0.2 ± 0.6
C[C@H](N)C(C)(C)[C@@H](C)S>>C.CC(N)C(C)(C)C=S  86.2 ± 2.1  15.8 ± 0.6
C[C@H](N)C(C)(C)[C@@H](C)S>>CC(C)C(C)S.CC=N  102.4 ± 0.7  15.9 ± 0.6
N[C@@H]1OCN2C[C@@H]12>>N=CC1CN1CO  59.8 ± 0.5  12.7 ± 0.5
N[C@@H]1OCN2C[C@@H]12>>CC1=NCOC1N  64.0 ± 2.1  -21.7 ± 0.5
N[C@@H]1OCN2C[C@@H]12>>C=[N+]1[CH-]C1.NC=O  66.0 ± 0.5  59.2 ± 0.5
N[C@@H]1OCN2C[C@@H]12>>[NH3+]C1OCN2C[C-]12  75.5 ± 0.5  72.3 ± 0.5
NCC1(O)NCCS1>>NCC(=O)NCCS  37.5 ± 0.6  -7.7 ± 0.6
NCC1(O)NCCS1>>NCCSC(=O)CN  38.1 ± 0.6  2.2 ± 0.6
NCC1(O)NCCS1>>NCC1=NCCS1.O  47.0 ± 0.6  6.7 ± 0.6
NCC1(O)NCCS1>>N/C=C(/O)NCCS  48.6 ± 0.6  17.1 ± 0.6
NCC1(O)NCCS1>>N[C@@H]1SCCN[C@@H]1O  77.5 ± 0.6  0.6 ± 0.6
CON(C)P(C)/C(C)=C1\CN1>>CON(C)P(C)C1(C)CC1=N  42.0 ± 2.1  -6.2 ± 0.8
CON(C)P(C)/C(C)=C1\CN1>>CON(C)P(C)[C@@]1(C)[C@H]2CN21  67.6 ± 0.8  9.2 ± 0.8
CON(C)P(C)/C(C)=C1\CN1>>C=N/C=C(\C)P(C)N(C)OC  70.2 ± 0.8  -19.7 ± 0.8
C=C(SC)N(C)OC(C)F>>C=CON(C)C(=C)SC.F  58.6 ± 0.7  23.1 ± 0.7
CO[C@@]1(C)N=C=CC[C@]1(C)N>>C=C(OC)C(C)(N)CCC#N  20.9 ± 0.8  -41.8 ± 0.8
CO[C@@]1(C)N=C=CC[C@]1(C)N>>CC=C=NC(C)(OC)C(C)=N  92.3 ± 0.8  -16.8 ± 0.8
CO[C@@]1(C)N=C=CC[C@]1(C)N>>CO[C@@]1(C)N2[C@@H]3[C@H]2[C@@H]3[C@]1(C)N  95.1 ± 2.2  3.1 ± 0.8
N[C@@H]1C[C@@H]1C(=O)N=O>>N=CC/C=C(\O)N=O  9.9 ± 2.1  -9.6 ± 2.1
N[C@@H]1C[C@@H]1C(=O)N=O>>O=N[C@@]1(O)N[C@@H]2C[C@@H]21  60.8 ± 2.1  15.9 ± 2.1
CN=C=C(/C=C\N)C1CO1>>C/N=C/C(/C=C\N)=C\C=O  37.5 ± 0.7  -34.1 ± 0.7
N#COC(S)S.O=C1CCC1O>>N#CO[C@@H](S)S[C@@]1(O)CC[C@H]1O  32.9 ± 0.8  -15.9 ± 0.8
N#COC(S)S.O=C1CCC1O>>N#COC(S)SC(=O)CCCO  45.1 ± 0.9  -31.9 ± 0.8
N#COC(S)S.O=C1CCC1O>>N=C(OC(S)S)OC1CCC1=O  45.9 ± 0.8  -27.6 ± 0.8
CC1(C)S[C@@H](O)[C@@]1(Cl)Br>>CC1(C)S[C@]1(Br)[C@@H](O)Cl  41.7 ± 0.6  -1.2 ± 0.6
CC1(C)S[C@@H](O)[C@@]1(Cl)Br>>CC1(C)S[C@@]1(Cl)[C@@H](O)Br  44.0 ± 0.7  -0.1 ± 0.6
CC1(C)S[C@@H](O)[C@@]1(Cl)Br>>CC(C)(S)C(Cl)(Br)C=O  51.8 ± 0.6  1.4 ± 0.6
CC1(C)S[C@@H](O)[C@@]1(Cl)Br>>CC(C)=C(Cl)Br.OC=S  56.8 ± 0.7  17.6 ± 0.7
CC1(C)S[C@@H](O)[C@@]1(Cl)Br>>C=C(C)[C@](Cl)(Br)[C@H](O)S  62.1 ± 2.1  10.6 ± 0.7
CN(S)CCO.FCC1=C(S)C1>>CN(CCO)S[C@@]1(CF)C[C@@H]1S  26.3 ± 0.8  -47.2 ± 0.8
CN(S)CCO.FCC1=C(S)C1>>CN(S)CCO[C@@]1(CF)C[C@@H]1S  46.5 ± 0.8  -37.3 ± 0.8
C=C1NS1.C=NC(=C)F>>C=NC(C)(F)CC1=NS1  26.8 ± 0.6  -36.0 ± 0.6